Lowest calculated barriers found (electronic energies, gas phase; relative to separate molecules; ±0.8 kcal/mol)

**BC1(C)CP1.NC1C=C1CO**
→ C[C@]1(B[C@@H]2[C@H](N)[C@H]2CO)CP1: ΔE = -55.9 kcal/mol   barrier 2.7 kcal/mol  (addition)
→ CC1([BH2-]/C(=C\C=[NH2+])CO)CP1: ΔE = -41.5 kcal/mol   barrier 26.0 kcal/mol